Addition: 10 computed examples (gas phase, no zero-point energy; relative to separate molecules; from a machine-learned potential, ±0.7 kcal/mol)

reaction energy, barrier in kcal/mol
O/C=C(/F)Cl.O[C@H]1C[C@H]1Cl>>O[C@H](O[C@H]1C[C@H]1Cl)[C@@H](F)Cl  -25.8  48.8
B.CC(C)c1ccc[nH]1>>BC1(C(C)C)CC=CN1  -6.8  3.2
S.c1cc[nH]c1>>SC1C=CCN1  6.4  38.9
Br.C#CCc1ccc[nH]1>>C=C(Br)Cc1ccc[nH]1  -33.2  35.9
C=CO.c1c[nH]c(C2CO2)c1>>O=CC[C@]1([C@@H]2CO2)CC=CN1  -8.4  34.7
C=P.CC(C)(C)c1ccc[nH]1>>CC(C)(C)c1cccn1CP  -15.5  46.9
CN(C)c1ccc[nH]1.P>>CN(C)[C@H]1C=C[C@H](P)N1  2.4  44.2
C=P.O=C(O)Cc1ccc[nH]1>>O=C(O)CC1=CC(CP)C=N1  -7.1  39.9
Brc1ccc[nH]1.S>>S[C@H]1C=CN[C@@H]1Br  -3.7  45.3
C#[N+][O-].Clc1ccc[nH]1>>O/N=C\n1cccc1Cl  -29.8  27.0